Easiest reactions found, calculated (gas phase, no zero-point energy; products apart; closed-shell steps only; from a machine-learned potential)

Start: CSC(C)(C)OCCO
→ C=C(C)SC.OCCO: ΔE 75 ± 3 kJ/mol, Ea = 260 ± 3 kJ/mol
→ C=CO.CSC(C)(C)O: ΔE 50 ± 3 kJ/mol, Ea = 313 ± 3 kJ/mol
→ C=COC(C)(C)SC.O: ΔE 46 ± 3 kJ/mol, Ea = 322 ± 3 kJ/mol  (loss of water)
→ CC(C)=S.COCCO: ΔE 99 ± 3 kJ/mol, Ea = 354 ± 3 kJ/mol
→ C=O.COC(C)(C)SC: ΔE 93 ± 3 kJ/mol, Ea = 456 ± 3 kJ/mol  (loss of formaldehyde)

---

Start: OC(C=S)OCS
→ O[C@@H]1OCS[C@@H]1S: ΔE -78 ± 2 kJ/mol, Ea = 83 ± 2 kJ/mol
→ O/C=C\S.O=CS: ΔE -3 ± 2 kJ/mol, Ea = 161 ± 2 kJ/mol
→ O/C=C/S.O=CS: ΔE 13 ± 2 kJ/mol, Ea = 168 ± 2 kJ/mol
→ C=S.OC(O)C=S: ΔE 73 ± 2 kJ/mol, Ea = 194 ± 2 kJ/mol
→ O=CC=S.OCS: ΔE 52 ± 2 kJ/mol, Ea = 199 ± 2 kJ/mol
→ SCO[C@@H]1O[C@@H]1S: ΔE 55 ± 2 kJ/mol, Ea = 232 ± 2 kJ/mol

---

Start: C/C(=C/O)CCCCl
→ CC(C=O)CCCCl: ΔE -28 ± 2 kJ/mol, Ea = 282 ± 2 kJ/mol  ([1,3] hydrogen shift)
→ C=C(C)C=O.CCCl: ΔE 46 ± 2 kJ/mol, Ea = 289 ± 2 kJ/mol

---

Start: C=NN(C)/C(C)=C/N
→ C#N.C/N=C(\C)CN: ΔE -63 ± 2 kJ/mol, Ea = 138 ± 3 kJ/mol  (loss of hydrogen cyanide)
→ C#N.C/N=C(/C)CN: ΔE -50 ± 2 kJ/mol, Ea = 146 ± 3 kJ/mol  (loss of hydrogen cyanide)
→ C=C(C=[NH2+])N(C)[N-]C: ΔE 180 ± 9 kJ/mol, Ea = 232 ± 2 kJ/mol  ([1,5] hydrogen shift)
→ C=C1C(N)CNN1C: ΔE -37 ± 2 kJ/mol, Ea = 284 ± 9 kJ/mol